Partners for O=[N+]([O-])/C=C/C1CCC1: lowest calculated barriers found (gas phase, no zero-point energy; relative to separate molecules; products apart, ions in contact; closed-shell steps only; from a machine-learned potential)

| partner | products | barrier (kJ/mol) | reaction energy (kJ/mol) |
|---|---|---|---|
| hydroxyborane | [O-]/[N+](=C/CC1CCC1)OBO | 71 ± 3 | -204 ± 3 |
| hydrogen bromide | [O-]/[N+](O)=C\C(Br)C1CCC1 | 102 ± 3 | -39 ± 3 |
| methanethiol | CSON(O)/C=C/C1CCC1 | 137 ± 9 | 50 ± 3 |
| phosphine | O=N/C=C/C1CCC1.O=[PH3] | 175 ± 3 | -88 ± 3 |
| methylamine | C=[NH2+].[O-]N(O)/C=C/C1CCC1 | 186 ± 9 | 179 ± 9 |
| ammonia | N/C=C/C1CCC1.O=[NH+][O-] | 208 ± 3 | 31 ± 3 |
| hydrogen cyanide | O=NO/C=N\C=C\C1CCC1 | 305 ± 3 | -43 ± 3 |